[R]C=CN(C)C with water (addition): computed barriers for 15 substituents R (gas phase, electronic energies; relative to separate molecules; closed-shell steps only; lowest routes found; machine-learned potential)

R = chloromethyl: CN(C)/C=C/CCl.O → CN(C)CC(O)CCl

barrier, kcal/mol
CN(C)/C=C/S(C)=O.O → CN(C)CC(O)S(C)=O: 71.1 ± 0.6
CN(C)/C=C/CCl.O → CN(C)CC(O)CCl: 67.9 ± 0.6
CC(=O)/C=C/N(C)C.O → CC(=O)C(O)CN(C)C: 73.7 ± 0.6
CN(C)/C=C/C1CCC1.O → CN(C)CC(O)C1CCC1: 64.0 ± 0.7
CN(C)/C=C/C#N.O → CN(C)CC(O)C#N: 74.9 ± 0.6
CN(C)/C=C/CO.O → CN(C)CC(O)CO: 68.3 ± 0.6
C#CC/C=C/N(C)C.O → C#CCC(O)CN(C)C: 66.4 ± 0.6
CN(C)/C=C/S(C)(=O)=O.O → CN(C)CC(O)S(C)(=O)=O: 75.5 ± 0.7
CN(C)/C=C/c1cccs1.O → CN(C)CC(O)c1cccs1: 67.5 ± 0.8
CN(C)/C=C/N.O → CN(C)CC(N)O: 46.8 ± 0.5
CN(C)/C=C/Oc1ccccc1.O → CN(C)CC(O)Oc1ccccc1: 56.2 ± 0.9
CS/C=C/N(C)C.O → CSC(O)CN(C)C: 61.6 ± 0.6
CN(C)/C=C/S.O → CN(C)CC(O)S: 66.2 ± 0.5
COC(=O)/C=C/N(C)C.O → COC(=O)C(O)CN(C)C: 75.7 ± 0.7
C=CN(C)C.O → CN(C)CCO: 65.7 ± 0.4